Calculated reactions, lowest barriers found (electronic energies, gas phase; reactants and products apart; closed-shell steps only; ±0.5 kcal/mol)

reaction, barrier, reaction energy (kcal/mol)
CC(=O)NCCl.ClC1C=N1>>C=C(NCCl)O[C@H]1N[C@@H]1Cl,33,0
CC(=O)NCCl.ClC1C=N1>>C/C(=N/CCl)O[C@H]1N[C@@H]1Cl,41,-5
CC(=O)NCCl.ClC1C=N1>>C[C@H](NCCl)O[C@@H]1N=C1Cl,46,7
CC(=O)NCCl.ClC1C=N1>>CC(O)(NCCl)N1C=C1Cl,57,34
C/C=C/CNS.NC1=C(F)SC1>>CC[C@H](CNS)[C@]1(F)SC=C1N,36,-26
C/C=C/CNS.NC1=C(F)SC1>>CC[C@H](CNS)[C@@]1(F)SCC1=N,38,-33
C=CC#CC(C)F>>C=CC#CC=C.F,61,11
C=CC#CC(C)F>>CC=C=C=C(C)F,71,6
C=CC#CC(C)F>>C=C=C=C=CC.F,76,28
C=CC#CC(C)F>>CC=C=C1CC1F,82,20
CC(C)C1OC(=O)OCC1=O>>CC(C)=CC(=O)COC(=O)O,56,-3
CC(C)C1OC(=O)OCC1=O>>C=CC.O=C1OC=C(O)CO1,61,40
CC(C)C1OC(=O)OCC1=O>>CC(C)C1OC(=O)OC=C1O,74,10
CC(C)C1OC(=O)OCC1=O>>CC(C)C1=C(O)COC(=O)O1,76,10
CC(C)C1OC(=O)OCC1=O>>CC(C)C(=O)C(=O)COC=O,81,7
CC(C)C1OC(=O)OCC1=O>>C[C@H]1CC(=O)O[C@@H]1C(=O)CO,81,-5
CC(C)C1OC(=O)OCC1=O>>C[C@H]1C[C@]2(O)OCC(=O)[C@H]1O2,85,5
CC(C)C1OC(=O)OCC1=O>>CC(C)C(OC=O)C(=O)C=O,87,12